Calculated start, saddle point and product (electronic energies, gas phase; machine-learned potential, ±0.6 kcal/mol)

NCC(=S)C#CCF → FCC#CC1(S)CN1

Reactant (Å):
N 1.57 1.27 0.78
C 1.94 -0.03 0.22
C 0.85 -1.03 0.51
S 1.11 -2.39 1.38
C -0.44 -0.72 -0.00
C -1.52 -0.44 -0.46
C -2.85 -0.14 -0.98
F -2.81 0.93 -1.85
H 2.14 2.00 0.38
H 1.72 1.28 1.78
H 2.01 0.08 -0.86
H 2.88 -0.44 0.59
H -3.25 -1.00 -1.51
H -3.52 0.12 -0.16

Transition state (Å), 46.2 kcal/mol above it:
N 1.49 0.81 1.22
C 2.11 0.11 0.07
C 0.87 -0.45 0.66
S 1.13 -1.55 2.06
C -0.37 -0.36 -0.04
C -1.42 -0.30 -0.65
C -2.69 -0.25 -1.35
F -2.61 0.57 -2.46
H 1.04 1.70 1.03
H 1.67 0.05 2.23
H 2.03 0.65 -0.86
H 3.04 -0.38 0.30
H -2.97 -1.25 -1.69
H -3.48 0.14 -0.71

Product (Å), at 15.7 kcal/mol:
N 1.37 1.09 1.21
C 2.05 0.47 0.07
C 0.89 -0.20 0.72
S 1.11 -1.60 1.83
C -0.35 -0.25 -0.01
C -1.39 -0.30 -0.62
C -2.66 -0.37 -1.34
F -2.45 -0.31 -2.70
H 0.75 1.83 0.90
H 2.03 -0.98 2.57
H 1.89 0.89 -0.92
H 3.04 0.09 0.28
H -3.16 -1.31 -1.12
H -3.30 0.46 -1.06

Changing bonds at start, saddle and product (Å; atoms numbered as listed): N1–H10 1.01, 1.28, 2.57; N1–C3 2.43, 1.52, 1.47; S4–H10 3.74, 1.70, 1.34